Lowest calculated barriers found (electronic energies, gas phase; products apart, ions in contact; closed-shell steps only; machine-learned potential)

# N#Cc1ccc(C/C=C(\[O-])F)cc1

| product | barrier (kcal/mol) | reaction energy (kcal/mol) |
|---|---|---|
| N#Cc1ccc(C/C([O-])=C/F)cc1 | 77.5 ± 0.9 | 21.9 ± 0.9 |

* * *

# C[C@@H]1[C@@H](Br)[C@]1(N)C#CBr

| product | barrier (kcal/mol) | reaction energy (kcal/mol) |
|---|---|---|
| C/C=C/C(=[NH2+])C#CBr.[Br-] | 23.8 ± 0.6 | -6.4 ± 0.7 |
| C=CC(Br)C(N)=C=CBr | 31.7 ± 0.7 | -17.0 ± 0.6 |
| C[C@@H]1[C@@H](Br)[C@]12[C-]=C(Br)[NH2+]2 | 54.8 ± 0.7 | 49.3 ± 0.7 |
| CC1=CC1([NH3+])C#CBr.[Br-] | 77.3 ± 0.7 | 25.2 ± 0.7 |
| N[C@@]12[C-]3[Br+][C@H]3C[C@@H]1[C@H]2Br | 77.6 ± 0.6 | 26.9 ± 0.6 |

* * *

# C=C=CC(C)(S)ON=C

| product | barrier (kcal/mol) | reaction energy (kcal/mol) |
|---|---|---|
| C=C=CC(C)=S.C=[NH+][O-] | 21.9 ± 0.6 | 20.2 ± 0.6 |
| C=C=CC(C)=S.C=NO | 43.6 ± 0.6 | 9.2 ± 0.6 |
| C=C(/C=C(\C)S)CN=O | 43.6 ± 0.6 | -6.6 ± 0.6 |
| C=C=CC(C)=S.CN=O | 48.3 ± 0.7 | 22.1 ± 0.6 |
| C=C=C=C(C)ON=C.S | 63.8 ± 2.1 | 28.4 ± 0.6 |
| C=C=C=C(C)S.CN=O | 65.8 ± 0.7 | 35.2 ± 0.6 |

* * *

# C=C=C=NOC(=O)NC

| product | barrier (kcal/mol) | reaction energy (kcal/mol) |
|---|---|---|
| C=C(C#N)NC.O=C=O | 21.1 ± 0.7 | -79.2 ± 0.6 |

* * *

# CCC(N)(OC)C(=O)F

| product | barrier (kcal/mol) | reaction energy (kcal/mol) |
|---|---|---|
| CCC([O-])(F)C(=[NH2+])OC | 51.4 ± 0.6 | 26.3 ± 0.6 |
| CCC(=N)C(=O)F.CO | 55.5 ± 0.6 | 14.6 ± 0.6 |
| C[CH-]C([NH3+])(OC)C(=O)F | 74.5 ± 0.6 | 68.9 ± 0.6 |
| CC.COC(=N)C(=O)F | 106.9 ± 0.6 | 12.0 ± 0.6 |

* * *

# CCC(=O)SCS

| product | barrier (kcal/mol) | reaction energy (kcal/mol) |
|---|---|---|
| C=S.CCC(O)=S | 32.2 ± 0.5 | 29.9 ± 0.5 |
| C=S.CCC(=O)S | 52.0 ± 0.5 | 27.4 ± 0.5 |
| CCC(=S)OCS | 56.6 ± 0.5 | 13.1 ± 0.5 |
| CC=C=O.SCS | 67.0 ± 0.5 | 37.2 ± 0.5 |